Calculated reaction energies (gas phase, electronic energies; products apart, ions in contact; closed-shell steps only; from a machine-learned potential)

Start: NCCC(=[NH2+])Cc1ccccc1

| product | reaction energy (kJ/mol) |
|---|---|
| N=C(CC[NH3+])Cc1ccccc1 | 17 ± 4 |
| C=C(N)Cc1ccccc1.C=[NH2+] | 134 ± 4 |
| NCCC1=[NH+]C2CC=CC=C2C1 | 83 ± 4 |

Start: C=NOC(C)(N)C(N)=S

| product | reaction energy (kJ/mol) |
|---|---|
| C/C(N)=C(/N)SCN=O | 107 ± 3 |
| C=NOC(C)(N)C(=N)S | 55 ± 3 |
| CC(=N)C(N)=S.CN=O | 111 ± 3 |
| C=C(N)C(N)=S.CN=O | 131 ± 3 |
| C#N.CC(N)(O)C(N)=S | -111 ± 3 |
| C=NO[C@]1(C)N[C@@]1(N)S | 140 ± 3 |

Start: COC(C)=[NH2+]

| product | reaction energy (kJ/mol) |
|---|---|
| C[OH+]C(C)=N | 178 ± 1 |
| C=C(N)[OH+]C | 210 ± 1 |
| C=[O+]C(C)=N.[H][H] | 309 ± 1 |
| C=C([NH3+])OC | 111 ± 1 |